Computed activation energies (electronic energies, gas phase)

# C=C1C(=N)C#CC1=S
* C#CC(=S)C(=C)C#N, barrier 30.0 ± 0.6 kcal/mol
* N=C1[C@@]23C[C@@]12C3=C=S, barrier 72.9 ± 2.1 kcal/mol